Isomers, calculated energies in kcal/mol (electronic energies, gas phase; best shapes found; ±0.6 kcal/mol)

| isomer | energy |
|---|---|
| CCSC(N)C(F)=S | 0.0 |
| CCSC(N)(F)C=S | 2.0 |
| CCS[C@]1(F)S[C@H]1N | 3.0 |
| CCS/C(F)=C(/N)S | 3.1 |
| CCSC(F)(S)C=N | 6.3 |

| isomer | energy |
|---|---|
| CC/N=C(\O)COC | 0.0 |
| CCN/C(O)=C/OC | 11.8 |
| CC[NH2+]/C([O-])=C/OC | 28.6 |

| isomer | energy |
|---|---|
| C/C(N)=N/C#CC#C[SiH3] | 0.0 |
| CC(=N)NC#CC#C[SiH3] | 8.9 |
| C=C(N)NC#CC#C[SiH3] | 17.9 |
| C=C(N)NC#CC1=C[SiH2]1 | 27.0 |

| isomer | energy |
|---|---|
| C=CC(=C)NC=P | 0.0 |
| C=C/C(C)=N/C=P | 1.0 |
| C=CC(=C)/N=C/P | 5.6 |
| C=CC1=NC(P)C1 | 7.0 |
| P/C=N/C1=CCC1 | 13.2 |

| isomer | energy |
|---|---|
| C/C=C1/C(C)=C(C)C1C | 0.0 |
| C=C1C(C)=C(CC)C1C | 2.1 |
| C=C1/C(=C/C)[C@@H](C)[C@@H]1C | 3.3 |
| C=C1[C@]2(C)[C@H](C)[C@]12CC | 27.9 |

| isomer | energy |
|---|---|
| O=CCOC(=O)C(Cl)=C=S | 0.0 |
| O=C1OC[C@@]2(C=S)O[C@@]12Cl | 1.7 |
| O=C1OC[C@H]2O[C@]1(Cl)C2=S | 5.0 |
| O=C1OC[C@H]2O[C@]3(Cl)S[C@]123 | 8.5 |